Calculated reactions (gas phase, electronic energies; closed-shell steps only; ±3 kJ/mol)

reactant: CCCC=C=C=C=NO
product: CCCC=C=C=CN=O
barrier: 240 kJ/mol